Calculated reaction path (gas phase, no zero-point energy; ±3 kJ/mol)

C/C(N)=C1/CC(S)(S)C=C1N → C/C(N)=C1/CC(=S)C=C1N.S (loss of hydrogen sulfide)

Start (Å)
C 1.04 -2.62 0.06
C 0.89 -1.25 0.65
N 1.35 -1.18 1.97
C 0.30 -0.19 0.07
C 0.08 1.13 0.78
C -1.04 1.81 -0.03
S -2.70 1.53 0.68
S -0.66 3.60 -0.13
C -0.99 1.10 -1.35
C -0.28 -0.04 -1.26
N -0.12 -0.98 -2.28
H 0.72 -3.36 0.80
H 2.08 -2.83 -0.19
H 0.42 -2.75 -0.83
H 2.06 -1.85 2.20
H 1.59 -0.26 2.30
H 0.99 1.74 0.73
H -0.20 1.01 1.82
H -2.57 2.36 1.72
H -1.82 3.97 -0.68
H -1.53 1.45 -2.22
H 0.82 -1.33 -2.36
H -0.45 -0.64 -3.17

Saddle point (Å), 124 kJ/mol above the start
C 1.72 -2.01 -0.34
C 0.94 -1.12 0.58
N 1.44 -1.01 1.84
C -0.20 -0.46 0.23
C -0.90 0.54 1.11
C -1.65 1.37 0.10
S -2.56 2.79 0.54
S 0.82 2.91 0.24
C -1.72 0.70 -1.09
C -0.81 -0.39 -1.06
N -0.57 -1.15 -2.13
H 2.65 -2.34 0.14
H 1.99 -1.48 -1.25
H 1.16 -2.91 -0.59
H 2.39 -1.28 2.00
H 1.09 -0.28 2.43
H -0.25 1.15 1.72
H -1.65 0.05 1.74
H -1.38 3.37 0.95
H 0.64 3.75 -0.79
H -2.25 1.03 -1.97
H 0.11 -1.89 -2.12
H -1.02 -0.94 -3.00

Product (Å), -13 kJ/mol from the start
C 1.47 -2.30 -0.54
C 0.85 -1.26 0.35
N 1.36 -1.25 1.64
C -0.16 -0.43 0.01
C -0.70 0.65 0.92
C -1.68 1.42 0.05
S -2.50 2.76 0.54
S 0.98 4.04 1.65
C -1.75 0.76 -1.20
C -0.90 -0.33 -1.23
N -0.74 -1.15 -2.31
H 2.46 -2.56 -0.18
H 1.57 -1.92 -1.56
H 0.88 -3.22 -0.55
H 2.31 -1.56 1.75
H 1.12 -0.46 2.21
H 0.08 1.32 1.29
H -1.23 0.24 1.78
H -0.33 3.75 1.52
H 1.17 4.01 0.33
H -2.40 1.06 -2.00
H -0.41 -2.08 -2.15
H -1.44 -1.07 -3.02

Changing bonds at start, saddle and product (Å; atoms numbered as listed): C6–S8 1.82, 2.91, 4.07; S7–H19 1.34, 1.37, 2.58; S8–H19 2.94, 2.36, 1.35